Lowest calculated barriers found (electronic energies, gas phase; relative to separate molecules; products in contact)

reaction, barrier, reaction energy (kcal/mol)
C1=COPC1.O=COC1=CS1 >> C1=CC(OCOC2=CS2)OP1  46.7 ± 0.8  0.5 ± 0.8
C1=COPC1.O=COC1=CS1 >> C1=C[O+]=PC1.C=O.O=C=C[S-]  49.0 ± 2.2  -2.5 ± 2.2
COC(Cl)CN.O=C(Cl)C1CP1 >> CO[C@@H](Cl)CN[C@](O)(Cl)[C@H]1CP1  32.3 ± 0.8  -2.9 ± 0.8
COC(Cl)CN.O=C(Cl)C1CP1 >> C[PH]1(OC(Cl)CN)CC1C(=O)Cl  70.6 ± 0.8  -15.7 ± 0.8
C=C1CNO1.SC1=COPC1 >> C[C@@]1([C@H]2OPCC2=S)CNO1  15.6 ± 0.8  -29.8 ± 0.8
C=C1CNO1.SC1=COPC1 >> S=C1CPO[C@@H]1C[C@@H]1CNO1  28.4 ± 0.8  -24.5 ± 0.8
C=C1CNO1.SC1=COPC1 >> C=C(O)C/N=[SH]/C1=COPC1  29.6 ± 0.8  -23.2 ± 0.8
C=C1CNO1.SC1=COPC1 >> S=C1CPO[C@@H]1C[C@H]1CNO1  30.1 ± 0.8  -23.3 ± 0.8
C=C1CNO1.SC1=COPC1 >> C=C1CNO[C@@H]2OPC[C@]12S  55.4 ± 2.1  -44.6 ± 0.8